[4+2] cycloaddition: 15 computed examples (gas phase, no zero-point energy; relative to separate molecules; closed-shell steps only; ±4 kJ/mol)

(barrier, reaction energy; kJ/mol)
C1=CCC=C1.C=CCC(C)Br>>C[C@H](Br)C[C@H]1C[C@@H]2C=C[C@H]1C2  95  -118
C#CC(N)=C=N.NCS/C=C/O>>N=C1C(N)=C=C[C@H](SCN)[C@H]1O  104  -166
C#CCCBr.C=CC(=C)OC>>COC1=CCC(CCBr)=CC1  116  -249
C=CC(=C)C=N.NN(Cl)C(=O)O>>N=CC1=CCC(O)(N(N)Cl)OC1  171  -43
C#N.CC(Br)c1ccc(F)cc1>>C[C@H](Br)[C@@]12C=C[C@@](F)(C=C1)N=C2  183  85
C=CN(C)C.Clc1ccc(CCBr)cc1>>CN(C)[C@H]1C[C@@]2(Cl)C=C[C@]1(CCBr)C=C2  168  30
C#N.CC(Br)c1ccc(F)cc1>>C[C@H](Br)C1=C[C@H]2N=C[C@@H]1C=C2F  188  97
C=C/C=C/OC.C=CCCBr>>CO[C@H]1C=CCC[C@H]1CCBr  95  -171
BrCCc1ccncc1.C#N>>BrCCC1=C[C@H]2C=N[C@@H]1C=N2  168  65
C=P.COc1ccc(C(C)Br)cc1>>CO[C@@]12C=C[C@@]([C@H](C)Br)(C=C1)PC2  79  -17
BrCCc1cccs1.C#N>>BrCC[C@]12C=C[C@H](N=C1)S2  179  80
C#N.CC(Br)c1ccco1>>C[C@H](Br)[C@@]12C=C[C@@H](C=N1)O2  128  56
C#CCCCBr.C1=CCC=C1>>BrCCCC1=C[C@H]2C=C[C@@H]1C2  96  -132
CC(Br)c1ccncc1.c1cc[nH]c1>>C[C@H](Br)C1=C[C@H]2N=C[C@@H]1[C@H]1C=CN[C@H]12  162  57
BrCCc1cccs1.C=CC(=C)OC>>COC1=CC[C@H]2C=C(CCBr)S[C@H]2C1  140  -92